Computed reactant, transition state and product (electronic energies, gas phase; ±0.02 eV)

COC(=O)CCC(C)(C)F → C=C(C)CCC(=O)OC.F (loss of hydrogen fluoride)

Start (Å)
C 2.856 0.339 3.191
O 2.024 -0.365 2.263
C 1.262 0.426 1.489
O 1.275 1.629 1.559
C 0.421 -0.390 0.546
C -0.463 0.486 -0.325
C -1.409 -0.295 -1.223
C -2.356 0.636 -1.948
C -0.706 -1.235 -2.180
F -2.202 -1.102 -0.380
H 2.249 0.929 3.871
H 3.539 0.999 2.661
H 3.403 -0.425 3.730
H 1.103 -1.002 -0.046
H -0.178 -1.082 1.138
H 0.154 1.136 -0.947
H -1.059 1.140 0.312
H -2.914 1.233 -1.230
H -1.800 1.307 -2.601
H -3.058 0.063 -2.551
H -0.041 -0.678 -2.839
H -0.123 -1.978 -1.642
H -1.443 -1.755 -2.790

Saddle point (Å), 2.50 eV above the start
C 2.946 0.619 3.035
O 2.167 -0.139 2.103
C 1.372 0.597 1.314
O 1.305 1.799 1.370
C 0.603 -0.273 0.359
C -0.431 0.536 -0.400
C -1.237 -0.223 -1.397
C -2.519 0.393 -1.828
C -0.727 -1.330 -2.105
F -2.066 -1.539 -0.057
H 2.297 1.201 3.683
H 3.617 1.292 2.507
H 3.506 -0.111 3.607
H 1.332 -0.741 -0.304
H 0.112 -1.075 0.910
H 0.062 1.334 -0.968
H -1.101 1.027 0.300
H -3.063 0.800 -0.982
H -2.270 1.207 -2.516
H -3.139 -0.327 -2.354
H 0.326 -1.558 -2.027
H -1.343 -1.885 -1.157
H -1.212 -1.588 -3.035

Product (Å), 0.54 eV from the start
C 3.092 0.673 2.836
O 2.317 -0.079 1.894
C 1.470 0.658 1.160
O 1.350 1.851 1.279
C 0.724 -0.201 0.173
C -0.440 0.542 -0.449
C -1.211 -0.213 -1.495
C -2.402 0.517 -2.041
C -0.888 -1.441 -1.921
F -2.338 -1.994 0.729
H 2.439 1.208 3.520
H 3.727 1.386 2.318
H 3.691 -0.057 3.368
H 1.446 -0.511 -0.586
H 0.400 -1.107 0.685
H -0.083 1.475 -0.891
H -1.136 0.849 0.336
H -3.116 0.730 -1.244
H -2.097 1.476 -2.461
H -2.904 -0.058 -2.816
H -0.028 -1.976 -1.542
H -2.005 -1.782 -0.112
H -1.474 -1.931 -2.687

Bond lengths, start to saddle to product (Å; atoms in order): C7–F10 1.41, 2.05, 3.06; C9–H22 1.09, 1.26, 2.15; F10–H22 2.58, 1.36, 0.93


O=C1N=CC1F → O=C=N/C=C/F (ring opening)

Start (Å)
O -2.091 0.170 -0.725
C -0.982 -0.117 -0.428
N -0.031 -1.070 -1.009
C 0.905 -0.585 -0.253
C 0.091 0.370 0.583
F 0.425 1.692 0.539
H 1.948 -0.868 -0.259
H -0.074 0.076 1.618

Saddle point (Å), 0.97 eV above the start
O -2.118 0.117 -0.939
C -1.105 -0.329 -0.556
N -0.135 -1.218 -0.780
C 0.841 -0.455 -0.241
C 0.254 0.432 0.677
F 0.803 1.638 0.916
H 1.870 -0.527 -0.566
H -0.219 0.010 1.554

Product (Å), -0.88 eV from the start
O -2.631 -0.853 -0.930
C -1.470 -0.745 -0.876
N -0.268 -0.719 -0.940
C 0.792 -0.163 -0.228
C 0.627 0.587 0.856
F 1.688 1.092 1.493
H 1.774 -0.378 -0.614
H -0.320 0.850 1.305

Changing bonds at start, saddle and product (Å; atoms numbered as listed): C2–C5 1.55, 1.99, 3.03


NCC(N)(Cl)CN → NCC(=[NH2+])CN.[Cl-] (dissociation)

Start (Å)
N -0.514 1.467 -2.056
C 0.405 0.662 -1.280
C -0.152 0.018 -0.015
N -0.731 0.956 0.855
Cl -1.420 -1.247 -0.620
C 0.904 -0.794 0.716
N 0.343 -1.391 1.919
H -1.336 0.930 -2.302
H -0.810 2.284 -1.542
H 0.806 -0.127 -1.916
H 1.235 1.297 -0.966
H -0.954 0.522 1.741
H -1.547 1.400 0.462
H 1.685 -0.093 1.015
H 1.335 -1.512 0.014
H 1.078 -1.747 2.514
H -0.254 -2.168 1.670

Saddle point (Å), 0.76 eV above the start
N -0.555 1.468 -1.947
C 0.458 0.717 -1.266
C 0.168 0.267 0.134
N -0.908 0.598 0.732
Cl -2.281 -1.121 -1.126
C 1.120 -0.637 0.853
N 0.456 -1.250 1.990
H -1.399 0.902 -2.018
H -0.745 2.365 -1.525
H 0.652 -0.200 -1.825
H 1.403 1.270 -1.234
H -1.085 0.161 1.632
H -1.690 0.930 0.171
H 1.969 -0.042 1.194
H 1.503 -1.343 0.110
H 1.125 -1.603 2.657
H -0.117 -2.024 1.677

Product (Å), 0.42 eV from the start
N -0.392 1.485 -1.945
C 0.473 0.534 -1.305
C 0.102 0.020 0.060
N -1.088 0.050 0.507
Cl -3.404 0.490 -1.090
C 1.197 -0.574 0.908
N 0.663 -1.245 2.079
H -1.348 1.143 -2.012
H -0.432 2.349 -1.421
H 0.563 -0.358 -1.936
H 1.485 0.939 -1.231
H -1.200 -0.357 1.434
H -2.002 0.327 -0.099
H 1.841 0.252 1.217
H 1.809 -1.210 0.261
H 1.279 -1.155 2.871
H 0.522 -2.230 1.911

Changing bonds at start, saddle and product (Å; atoms numbered as listed): C3–Cl5 1.89, 3.08, 3.72